Calculated start, saddle point and product (gas phase, no zero-point energy; ±0.6 kcal/mol)

O=C(/C=C\Cl)OCO → C=O.O=C(O)/C=C\Cl (loss of formaldehyde)

Reactant (Å):
C -0.04 0.36 -2.53
C -0.36 1.00 -1.40
C -0.34 0.53 -0.00
O -0.74 1.23 0.90
O 0.14 -0.70 0.18
C 0.10 -1.14 1.55
Cl 0.51 -1.25 -2.69
O 0.96 -0.43 2.36
H -0.12 0.86 -3.48
H -0.70 2.02 -1.50
H 0.43 -2.17 1.52
H -0.94 -1.06 1.88
H 0.57 0.44 2.48

Transition state (Å), 24 kcal/mol above it:
C -0.06 0.44 -2.55
C -0.31 1.01 -1.37
C -0.17 0.41 -0.03
O -0.25 1.23 0.95
O 0.01 -0.83 0.10
C 0.10 -1.27 1.86
Cl 0.51 -1.14 -2.82
O 0.69 -0.32 2.46
H -0.19 1.00 -3.46
H -0.64 2.04 -1.37
H 0.63 -2.21 1.72
H -0.98 -1.36 1.93
H 0.14 0.66 1.86

Product (Å), at +7 kcal/mol:
C -0.62 0.72 -2.81
C -0.47 1.19 -1.57
C -0.15 0.40 -0.36
O -0.00 1.20 0.70
O -0.04 -0.81 -0.32
C 0.62 -1.62 2.62
Cl -0.47 -0.91 -3.30
O 0.58 -0.43 2.86
H -0.85 1.38 -3.63
H -0.59 2.25 -1.43
H 0.81 -2.33 3.43
H 0.46 -2.00 1.61
H 0.21 0.63 1.47

Bond lengths, start to saddle to product (Å; atoms in order): O5–C6 1.44, 1.81, 3.12; O8–H13 0.96, 1.27, 1.78; O4–H13 2.20, 1.15, 0.98